[4+2] cycloaddition, calculated (electronic energies, gas phase; relative to separate molecules; ±4 kJ/mol)

(barrier, reaction energy; kJ/mol)
CP(C)/C=C/C=O.c1c[nH]cn1 → CP(C)[C@H]1C=CO[C@H]2NC=N[C@@H]12: 118, -32
C#CC(=N)Br.C=NC(=O)O → N=C(Br)C1=COC(O)=NC1: 105, -201
CN(C)/C=C/C=O.c1ccoc1 → CN(C)[C@H]1C=CO[C@H]2C=CO[C@@H]12: 133, +16
C=C/C=C/OC.O=C/C=C\CCl → CO[C@H]1C=CCO[C@@H]1/C=C\CCl: 132, -81
O=C/C=C\CCO.c1ccoc1 → OCC[C@H]1C=CO[C@H]2OC=C[C@H]21: 144, -44
C=P.O=C/C=C/c1ccncc1 → O=C/C=C/C1=C[C@H]2CP[C@@H]1C=N2: 59, -72